Loss of hydrogen sulfide, calculated (gas phase, electronic energies; products apart; closed-shell steps only; machine-learned potential, ±0.6 kcal/mol)

(barrier, reaction energy; kcal/mol)
CCCCNCS>>C=NCCCC.S  40  17
C=C(N=C=O)C(N)(S)C(C)C>>C=C(N=C=O)C(=N)C(C)C.S  44  15
C[C@]1(N)OC[C@]1(N)S>>CC1(N)OCC1=N.S  46  21
CCC1=C(C)CCOC1S>>CCC1=COCC=C1C.S  49  19
S[C@H]1CC(Cl)=N[C@H]1S>>S.SC1C=NC(Cl)=C1  51  22
C/C(=N/ON)C(N)(S)Br>>C/C(=N/ON)C(=N)Br.S  53  15
CC(C)(O)C(=O)C(O)S>>CC(C)(O)C(=O)C=O.S  57  18
CC(C)CC(C)(C)C(C)S>>C=CC(C)(C)CC(C)C.S  67  20
CCC([SiH3])S>>C/C=C\[SiH3].S  67  20
CCC([SiH3])S>>CCC=[SiH2].S  80  39